Isomers, calculated energies in kcal/mol (electronic energies, gas phase; best shapes found; ±0.6 kcal/mol)

isomer,energy
CC1=C[SiH](C)OCC1,0.0
CC1=CC[SiH2]OCC1,13.4
C=C/C(C)=C\C[SiH2]O,16.8
C=CC1(C)CCO[SiH2]1,21.4
C=C/C(C)=C\CO[SiH3],41.0
C/C(=C/C[SiH3])CC=O,51.7